Calculated reactions (gas phase, electronic energies; relative to separate molecules; closed-shell steps only)

**C#CC[C@@H]1N[C@@H]1N(C)C**
→ C#CCC(=N)CN(C)C: barrier 2.35 ± 0.03 eV
→ C#C/C=C/C(N)N(C)C: barrier 2.81 ± 0.03 eV
→ C#CCCC(=N)N(C)C: barrier 2.94 ± 0.09 eV


**CC1C=C(CO)CCC1(C)C**
→ C=C(/C=C(/C)C(C)(C)C)CO: barrier 4.67 ± 0.09 eV


**C#CC#C.O=C1SC1(O)Cl**
→ C#CC1=COC(=S)C1(O)Cl: barrier 1.15 ± 0.03 eV


**C[C@@H]1C=CC[C@H](C)C1=O**
→ C/C=C/C=C\C(C)C=O: barrier 3.36 ± 0.02 eV
→ C=CC/C=C\C(C)C=O: barrier 3.69 ± 0.02 eV
→ C[C@H]1C(=O)[C@@H]2CC[C@H]1C2: barrier 4.78 ± 0.02 eV


**CC(=N)C#CBr.NNCC1=CC1**
→ CC([NH-])=C=C(Br)[NH2+]NCC1=CC1: barrier 1.01 ± 0.04 eV


**FC1=CC=[PH]=N1.N/N=C1C=C/1Br**
→ N/N=C1/[C@@H]([C@@H]2C=PN=C2F)[C@@H]1Br: barrier 0.57 ± 0.04 eV
→ N/N=C1\[C@@H](Br)[C@@H]1[C@]1(F)C=CP=N1: barrier 0.57 ± 0.04 eV
→ N/N=C1/C=C(Br)[PH]12C=CC(F)=N2: barrier 1.21 ± 0.04 eV


**C/N=N\C1=CS1.[SiH3]CC1CC1**
→ C=C([S-])/[N+](=N\C)[SiH2]CC1CC1: barrier 0.75 ± 0.03 eV


**ON1CC1=S**
→ C=C(S)N=O: barrier 0.40 ± 0.02 eV
→ O/N=C1/CS1: barrier 0.67 ± 0.02 eV
→ C=NC(O)=S: barrier 1.01 ± 0.02 eV
→ C=C1SN1O: barrier 1.04 ± 0.02 eV
→ OSC1=NC1: barrier 2.26 ± 0.09 eV


**CP(C)[C@@H]1N[C@H]1C1CCC1**
→ CP(C)/C=[NH+]/[CH-]C1CCC1: barrier 2.06 ± 0.03 eV
→ CP(C)CC(=N)C1CCC1: barrier 2.75 ± 0.09 eV
→ CP(C)/C=N/CC1CCC1: barrier 3.07 ± 0.03 eV
→ C1CCC1.CP(C)C1C=N1: barrier 4.60 ± 0.03 eV


**FC1CC=NCCO1**
→ C=C/N=C\CC(O)F: barrier 3.16 ± 0.03 eV
→ OCC/N=C\C=C\F: barrier 3.19 ± 0.02 eV
→ C=C/N=C\C.O=CF: barrier 3.57 ± 0.02 eV
→ C=N/C=C\C(F)OC: barrier 3.69 ± 0.03 eV
→ FCC1C=NCCO1: barrier 3.86 ± 0.03 eV
→ CC/N=C\CC(=O)F: barrier 3.89 ± 0.09 eV


**CN[C@@H](F)C[C@@H](S)CO**
→ C/N=C\CC(S)CO.F: barrier 1.83 ± 0.03 eV
→ C/N=C/CC(S)CO.F: barrier 1.89 ± 0.03 eV
→ CNC(F)/C=C/CO.S: barrier 3.23 ± 0.03 eV
→ CN.OCC(S)/C=C/F: barrier 3.28 ± 0.03 eV
→ C=C(S)CC(F)NC.O: barrier 3.36 ± 0.03 eV
→ CNC(F)CC(=S)CO.[H][H]: barrier 3.83 ± 0.03 eV
→ CNC(C)F.OCC=S: barrier 3.96 ± 0.03 eV
→ CN[C@@H](F)[C@H](CO)CS: barrier 4.17 ± 0.03 eV


**CC(O)NN1C(=O)C=C1O**
→ CC(O)N/N=C(\O)C=C=O: barrier 0.34 ± 0.03 eV
→ C[C@@H]1NN2C(=O)C[C@]2(O)O1: barrier 2.12 ± 0.03 eV
→ C/C=N\N1C(=O)C=C1O.O: barrier 2.37 ± 0.03 eV
→ CC=O.NN1C(=O)C=C1O: barrier 2.39 ± 0.03 eV
→ C/C=N/N1C(=O)C=C1O.O: barrier 2.58 ± 0.03 eV